Lowest calculated barriers found (gas phase, electronic energies; products apart; closed-shell steps only)

Start: CNC1C=C(N)NC1
1. CN.NC1=NCC=C1; ΔE = 3.4 ± 0.6 kcal/mol   Ea = 40.7 ± 0.6 kcal/mol  (loss of methylamine)
2. C=[NH+][C-](N)/C=C\NC; ΔE = 36.6 ± 0.6 kcal/mol   Ea = 54.1 ± 0.6 kcal/mol  (ring opening)
3. CNC1C=C([NH-])[NH2+]C1; ΔE = 35.0 ± 0.6 kcal/mol   Ea = 56.5 ± 0.6 kcal/mol  ([1,3] hydrogen shift)
4. C=N.NC1C=CCN1; ΔE = 24.4 ± 0.6 kcal/mol   Ea = 60.3 ± 0.6 kcal/mol
5. CNC1C=C([NH3+])[N-]C1; ΔE = 51.2 ± 0.6 kcal/mol   Ea = 64.5 ± 0.6 kcal/mol  ([1,3] hydrogen shift)
6. CNC1CNC(=N)C1; ΔE = -9.7 ± 0.6 kcal/mol   Ea = 66.1 ± 0.6 kcal/mol  ([1,3] hydrogen shift)
7. C/N=C/C=C(/N)NC; ΔE = 5.6 ± 0.6 kcal/mol   Ea = 96.8 ± 0.6 kcal/mol
Start: CC=C=C(NO)C(C)C
1. C/C=C\C(=N\O)C(C)C; ΔE = -26.5 ± 0.6 kcal/mol   Ea = 44.4 ± 0.6 kcal/mol  ([1,3] hydrogen shift)
2. C=CC.CCC#CNO; ΔE = 32.1 ± 0.6 kcal/mol   Ea = 63.7 ± 0.6 kcal/mol  (loss of propene)
3. CC(C)C1=C(C(C)O)N1; ΔE = -1.5 ± 0.6 kcal/mol   Ea = 68.2 ± 2.1 kcal/mol
4. C.C#C/C(=N/O)C(C)C; ΔE = 7.5 ± 0.6 kcal/mol   Ea = 81.5 ± 0.6 kcal/mol  (loss of methane)